Calculated reactions (gas phase, electronic energies; relative to separate molecules; closed-shell steps only; from a machine-learned potential, ±0.8 kcal/mol)

**Cc1c(N)ooc1=O.N=C1CC(O)O1**
* Cc1c(O)ooc1=N.NC(=O)CC=O, barrier 11 kcal/mol
**C=C1[C@@H]2N1C[C@]2(C)OC**
* C=CC1=NCC1(C)OC, barrier 63 kcal/mol